Easiest reactions found, calculated (gas phase, electronic energies; products apart, ions in contact; machine-learned potential)

From C/C=C(\[O-])F
  CC#C[O-].F   energy change 13.5 ± 0.4 kcal/mol, barrier 24.6 ± 0.4 kcal/mol  (loss of hydrogen fluoride)

From CO/C(O)=C/C(C)(C)N
  COC(=O)C=C(C)C.N   energy change -7.7 ± 0.6 kcal/mol, barrier 16.1 ± 0.6 kcal/mol  (loss of ammonia)
  COC(=O)CC(C)(C)N   energy change -22.5 ± 0.6 kcal/mol, barrier 30.1 ± 0.6 kcal/mol
  CC(C)(N)C=C=O.CO   energy change 20.3 ± 0.6 kcal/mol, barrier 50.8 ± 0.6 kcal/mol  (loss of methanol)
  CO/C(O)=[C-]/C(C)(C)[NH3+]   energy change 66.4 ± 0.7 kcal/mol, barrier 69.7 ± 0.6 kcal/mol  ([1,3] hydrogen shift)
  CC(C(=O)O)C(C)(C)N   energy change -31.6 ± 0.6 kcal/mol, barrier 74.3 ± 2.1 kcal/mol  ([1,3] shift of a group)
  C.CO/C(O)=C/C(C)=N   energy change 18.2 ± 0.6 kcal/mol, barrier 100.0 ± 2.1 kcal/mol  (loss of methane)